Computed reactions and their energies (electronic energies, gas phase; reactants and products apart; ±0.5 kcal/mol)

Reactions of O=CCCl.O=[N+]([O-])O
→ O=[N+]([O-])OC(O)CCl: energy change -14 kcal/mol
→ O=[N+]([O-])OCC(O)Cl: energy change -10 kcal/mol
→ ON1OOC(CCl)O1: energy change 50 kcal/mol
→ O=CC(Cl)ON(O)O: energy change 5 kcal/mol
Reactions of CO.O=Cc1ccccc1
→ COC(O)c1ccccc1: energy change -11 kcal/mol
→ COC1CC=CC=C1C=O: energy change 15 kcal/mol
→ COC=O.c1ccccc1: energy change -10 kcal/mol
→ CO[C@@H]1C=C[C@@H](C=O)C=C1: energy change 24 kcal/mol
→ COC1(C=O)C=CCC=C1: energy change 25 kcal/mol
→ OCC(O)c1ccccc1: energy change -15 kcal/mol
Reactions of C=CC=C.O=CCC(=O)O
→ O=C(O)CC1CC=CCO1: energy change -27 kcal/mol
→ C=CC(C)OC(=O)CC=O: energy change -14 kcal/mol
→ C=CC(C)O/C=C/C(=O)O: energy change -12 kcal/mol
→ C/C=C\CC(=O)CC(=O)O: energy change -29 kcal/mol
→ C=CC(C)O/C(O)=C\C=O: energy change 5 kcal/mol
→ C=CCCOC(=O)CC=O: energy change -12 kcal/mol
→ C=CCCO/C=C\C(=O)O: energy change -6 kcal/mol
→ C=C=CCOCCC(=O)O: energy change 7 kcal/mol
Reactions of CS(=O)C=O.P
→ CSO.O=CP: energy change -7 kcal/mol
→ CS(=O)C(O)P: energy change -20 kcal/mol
→ C=O.CSOP: energy change -9 kcal/mol
→ C[S+](O)[CH-]OP: energy change 10 kcal/mol
→ CSC=O.O=[PH3]: energy change -41 kcal/mol
Reactions of O=C1[C@@H](O)NS[C@H]1O
→ NSC(O)C(=O)C=O: energy change 4 kcal/mol
→ O=CC(=O)C(O)NS: energy change 11 kcal/mol
→ O[C@H]1NS[C@H]2O[C@@]12O: energy change 20 kcal/mol
→ O[C@H]1N2S[C@@H](O)[C@]12O: energy change 31 kcal/mol
Reactions of C1=CCC=C1.CC#Cc1ccco1
→ CC#CC1=C[C@H]2[C@@H](O1)[C@@H]1C=C[C@H]2C1: energy change -14 kcal/mol
→ CC1=C=C2OC=C[C@H]2[C@H]2CC=C[C@@H]12: energy change 1 kcal/mol
→ C/C=C(\c1ccco1)C1C=CC=C1: energy change -34 kcal/mol
Reactions of O=COO.c1ccoc1
→ O=C/C=C\C=O.O=CO: energy change -51 kcal/mol
→ OO[C@H]1O[C@@H]2C=C[C@H]1O2: energy change 16 kcal/mol
→ O=C(OO)C1C=CCO1: energy change -6 kcal/mol
Reactions of OCc1ccco1.Oc1ccccc1
→ O=C1C=CC=C[C@H]1[C@@H]1C=C(CO)OC1: energy change 12 kcal/mol
→ O=C1C=CC=C[C@H]1[C@@]1(CO)CC=CO1: energy change 8 kcal/mol
→ OCC1(Oc2ccccc2)CC=CO1: energy change -5 kcal/mol
→ OC1(OCc2ccco2)C=CC=CC1: energy change 14 kcal/mol